Calculated barriers (gas phase, electronic energies; relative to separate molecules; closed-shell steps only; machine-learned potential, ±2 kcal/mol)

CCC1C=CCC1.CNC
→ CC[C@H]1CCC[C@H]1CNC: Ea = 58.2 kcal/mol